Calculated reactions (gas phase, electronic energies)

product, barrier (kcal/mol)

Start: CSC(C)C(C)(C)S
C[SH+]C(C)C(C)(C)[S-]	44.9 ± 0.6
C=C(C)C(C)SC.S	64.1 ± 0.6
C=CC(C)(C)S.CS	72.1 ± 0.6
CC(C)=S.CCSC	76.0 ± 0.6
C.CSC(C)C(C)=S	85.3 ± 2.1
CSC(S)C(C)(C)C	85.3 ± 0.6
CSCCC(C)(C)S	96.7 ± 0.6